Lowest calculated barriers found (gas phase, electronic energies; products apart; closed-shell steps only)

# COC1=NC(OC)C1

| product | barrier (kcal/mol) | reaction energy (kcal/mol) | kind |
|---|---|---|---|
| C=C(/N=C/OC)OC | 28 ± 1 | -6 ± 1 | ring opening |
| C=O.COC1CC=N1 | 61 ± 1 | 28 ± 1 | loss of formaldehyde |
| COC1CC(=O)N1C | 61 ± 1 | -22 ± 1 | [1,3] shift of a group |
| C=COC.COC#N | 61 ± 1 | 20 ± 1 | retro-[2+2] cycloaddition |
| COC1=CC(OC)N1 | 101 ± 1 | 17 ± 1 | [1,3] hydrogen shift |

# CC1=C[C@H]2CC(=O)[C@@H]1C2

| product | barrier (kcal/mol) | reaction energy (kcal/mol) | kind |
|---|---|---|---|
| C=C1O[C@@]2(C)C=CC[C@@H]12 | 60 ± 1 | 24 ± 1 | [3,3] sigmatropic shift |
| C=C1[C@H]2C[C@@H]3C[C@@]2(O)[C@H]13 | 67 ± 1 | 46 ± 1 |  |
| CC1=CCC(C=C=O)C1 | 78 ± 2 | 14 ± 1 |  |

# C=C1COCC(C)=C(C)O1

| product | barrier (kcal/mol) | reaction energy (kcal/mol) | kind |
|---|---|---|---|
| C=C(C)O/C(C)=C(/C)C=O | 51 ± 1 | -10 ± 1 |  |
| C=C(C=O)OC(C)C(=C)C | 54 ± 1 | -2 ± 1 |  |
| C=C1O[C@]2(C)COC[C@]12C | 61 ± 1 | -8 ± 1 |  |
| C=C1O[C@]2(C)[C@H](C)CO[C@H]12 | 62 ± 2 | -7 ± 1 |  |
| C[C@]12COC[C@]3(C1)O[C@]23C | 64 ± 2 | 42 ± 1 |  |
| C=C=C(C)COCC(=C)O | 79 ± 1 | 21 ± 1 |  |
| C=C=COC/C(C)=C(/C)O | 88 ± 1 | 22 ± 1 |  |